Calculated relative energies of isomers, kcal/mol (gas phase, electronic energies; best shapes found; ±0.8 kcal/mol)

isomer,energy
C/C(N)=C\Cc1ccccc1,0.0
CC(N)/C=C/c1ccccc1,2.0
NC/C=C/Cc1ccccc1,6.9
N[C@@H]1C[C@H]1Cc1ccccc1,11.7